Lowest calculated barriers found (electronic energies, gas phase; reactants and products apart; closed-shell steps only; machine-learned potential, ±0.6 kcal/mol)

# FCP1C[SiH2]CO1

| product | reaction energy (kcal/mol) | barrier (kcal/mol) | kind |
|---|---|---|---|
| C=P1(F)C[SiH2]CO1 | -14 | 46 | [1,2] shift of a group |
| FP1COC[SiH2]C1 | -6 | 63 |  |
| FCP1C[SiH-]C[OH+]1 | +66 | 79 | hydrogen shift |
| O=C[SiH2]CPCF | +27 | 86 |  |

* * *

# CC#CPCN.CN[SiH2]CF

| product | reaction energy (kcal/mol) | barrier (kcal/mol) | kind |
|---|---|---|---|
| CN[SiH](CF)/C(C)=C\PCN | -36 | 52 | addition |
| CN[SiH2]/C(C)=C(\CF)PCN | -33 | 68 |  |

* * *

# C=CSN=O.C[C@H]1O[C@H]1F

| product | reaction energy (kcal/mol) | barrier (kcal/mol) | kind |
|---|---|---|---|
| C=CS[C@@H](C)O[C@@H](F)N=O | -19 | 62 |  |
| C[C@H]1O[C@H]1[C@@H](CF)SN=O | -19 | 76 |  |

* * *

# OC(Cl)C1=C=NNS1

| product | reaction energy (kcal/mol) | barrier (kcal/mol) | kind |
|---|---|---|---|
| Cl.O=CC1=C=NNS1 | +10 | 35 | loss of hydrogen chloride |